Lowest calculated barriers found (electronic energies, gas phase; products apart, ions in contact; closed-shell steps only; from a machine-learned potential)

From N#CCC(Cl)CO

| product | reaction energy (kcal/mol) | barrier (kcal/mol) |
|---|---|---|
| Cl.N#CC/C=C/O | 16.0 ± 0.5 | 63.9 ± 0.5 |
| N=C1CC(Cl)CO1 | -2.9 ± 0.5 | 64.2 ± 0.5 |
| Cl.N#C/C=C/CO | 18.6 ± 0.5 | 64.7 ± 0.5 |
| N#CCCC(O)Cl | -4.7 ± 0.5 | 68.8 ± 0.5 |
| C=C(Cl)CC#N.O | 12.8 ± 0.5 | 72.0 ± 0.5 |
| C=C=N.O/C=C\Cl | 46.0 ± 0.5 | 77.7 ± 0.5 |


From C=N[C@@]1(C)C[C@@]1(CC)C(C)=O

| product | reaction energy (kcal/mol) | barrier (kcal/mol) |
|---|---|---|
| CCC1=C(C)OCN=C(C)C1 | -8.9 ± 0.8 | 20.1 ± 0.8 |
| C/C=C(\C/C(C)=N/C)C(C)=O | -12.9 ± 0.8 | 54.3 ± 0.8 |


From CC(=O)NC(Cl)CO

| product | reaction energy (kcal/mol) | barrier (kcal/mol) |
|---|---|---|
| CC(=O)/[NH+]=C/CO.[Cl-] | 19.8 ± 0.6 | 26.7 ± 0.6 |
| C[C@@]1(O)N[C@@H](Cl)CO1 | 10.7 ± 0.6 | 46.8 ± 0.6 |
| C/C(O)=N\C(Cl)CO | 13.4 ± 0.6 | 51.1 ± 0.6 |
| CC(=O)NC(O)CCl | -3.1 ± 0.6 | 56.9 ± 0.6 |
| C.O=C=NC(Cl)CO | 19.6 ± 0.6 | 90.5 ± 0.6 |


From C=NC(C=O)C(C)(C)F

| product | reaction energy (kcal/mol) | barrier (kcal/mol) |
|---|---|---|
| C/N=C/C(C)(C)F.[C-]#[O+] | -3.7 ± 0.6 | 44.5 ± 0.6 |
| CC(C)(F)C1=NCOC1 | -9.9 ± 0.6 | 54.1 ± 0.6 |
| C=NC(C=O)=C(C)C.F | 11.0 ± 0.7 | 56.2 ± 0.6 |
| C/N=C/C=O.C=C(C)F | 22.6 ± 0.6 | 56.9 ± 0.6 |
| C=NC(C=O)C(=C)C.F | 16.7 ± 0.6 | 58.4 ± 0.6 |
| CC(C)(F)C1=COCN1 | -0.3 ± 0.6 | 72.2 ± 0.6 |


From C/[O+]=C\CC1CC1

| product | reaction energy (kcal/mol) | barrier (kcal/mol) |
|---|---|---|
| C=CCC/C=[O+]\C | -5.8 ± 0.3 | 21.4 ± 0.3 |
| COC[CH+]C1CC1 | 9.3 ± 0.3 | 25.4 ± 0.3 |
| COCC[C+]1CC1 | 33.9 ± 0.3 | 44.3 ± 0.3 |
| C/[O+]=C(\C)C1CC1 | -20.9 ± 0.3 | 55.7 ± 0.3 |
| [CH2+]/C=C\CCOC | 10.6 ± 0.3 | 56.7 ± 0.3 |


From CC1(C)OC(=O)O1

| product | reaction energy (kcal/mol) | barrier (kcal/mol) |
|---|---|---|
| CC(C)=O.O=C=O | -12.3 ± 0.3 | 30.0 ± 0.3 |


From C[C@@]1(CN=S)C[C@@H]2C[C@@H]21

| product | reaction energy (kcal/mol) | barrier (kcal/mol) |
|---|---|---|
| C=C1C[C@@H]2C[C@H]12.C=NS | 13.4 ± 2.1 | 40.0 ± 2.1 |
| C[C@@]1(/C=N/S)C[C@@H]2C[C@@H]21 | -18.1 ± 2.1 | 51.5 ± 2.1 |


From CCC(=C=C=N)CO

| product | reaction energy (kcal/mol) | barrier (kcal/mol) |
|---|---|---|
| C=O.CCC#CC=N | 15.1 ± 0.6 | 46.7 ± 0.6 |
| C=C.N=CC#CCO | 26.0 ± 0.6 | 56.0 ± 0.6 |
| CCC1=C=C(N)OC1 | -2.3 ± 0.6 | 61.1 ± 0.6 |
| CC/C(C#CN)=C\O | -4.4 ± 0.6 | 66.0 ± 0.6 |
| CC/C(=C/C#N)CO | -37.6 ± 0.6 | 72.3 ± 0.6 |
| CCC1=CC(=N)OC1 | -45.8 ± 0.6 | 76.8 ± 0.6 |